Loss of propene, calculated (gas phase, no zero-point energy; products apart; closed-shell steps only; machine-learned potential, ±1.9 kJ/mol)

(barrier, reaction energy; kJ/mol)
C=CCC([SiH3])CC>>C/C=C/[SiH3].C=CC  228  +78
C#CC(C)(OCC)C(C)C>>C=C=C(C)OCC.C=CC  260  +89
C=CCC([SiH3])CC>>C=CC.CCC=[SiH2]  266  +165
C=CC[C@H]1C[C@H]1Cl>>C=CC.ClC1C=C1  291  +186
C=CC/C=C/C1CC1>>C#CC1CC1.C=CC  293  +144
C=C=COCCC>>C=C=CO.C=CC  302  +70